Calculated reactions, lowest barriers found (gas phase, no zero-point energy; reactants and products apart; closed-shell steps only)

Start: CON=C=S.O=NP1C=C1

| product | barrier (kcal/mol) | reaction energy (kcal/mol) |
|---|---|---|
| CO[C@H]1[C@@H](C2=NS2)P1N=O | 20.5 ± 2.1 | -41.0 ± 2.1 |

Start: CC(Cl)CC(=N)F

| product | barrier (kcal/mol) | reaction energy (kcal/mol) |
|---|---|---|
| C=CCC(=N)F.Cl | 59.4 ± 0.5 | +21.3 ± 0.5 |
| CC(Cl)C=C=N.F | 61.2 ± 0.5 | +29.9 ± 0.5 |
| C=C(N)F.C=CCl | 71.3 ± 0.5 | +37.3 ± 0.5 |
| C=CC.N=C(F)Cl | 79.9 ± 0.5 | +32.1 ± 0.5 |
| CC(CCl)C(=N)F | 83.4 ± 0.5 | +0.8 ± 0.5 |
| N=C(F)CCCCl | 84.2 ± 0.5 | +0.8 ± 0.5 |
| CC(C)Cl.N#CF | 107.7 ± 0.5 | +35.3 ± 0.5 |

Start: C/N=C\CO.CC#CCC#N

| product | barrier (kcal/mol) | reaction energy (kcal/mol) |
|---|---|---|
| CNC(CO)C(C)=C=CC#N | 23.9 ± 0.8 | -25.3 ± 0.8 |
| C=NC(CO)C(=N)CC#CC | 37.1 ± 0.8 | -13.0 ± 0.8 |
| CC#CCC(=N)OC/C=N\C | 49.5 ± 0.8 | -11.4 ± 0.8 |
| CC#CC[C]NC/N=C\CO | 84.2 ± 2.1 | +26.5 ± 0.8 |

Start: COP(C)(=O)OCOC(C)=O

| product | barrier (kcal/mol) | reaction energy (kcal/mol) |
|---|---|---|
| C=P(O)(OC)OCOC(C)=O | 66.9 ± 0.8 | +40.9 ± 0.8 |
| CC(=O)OCOP1(C)(O)CO1 | 69.9 ± 0.8 | +48.0 ± 0.8 |
| C=C(O)OCOP(C)(=O)OC | 75.3 ± 0.8 | +23.0 ± 0.8 |
| C=[P+]([O-])OCOC(C)=O.CO | 80.0 ± 0.8 | +74.2 ± 0.8 |
| C=C=O.COP(C)(=O)OCO | 81.9 ± 0.8 | +35.9 ± 0.8 |
| CC(=O)OC=O.CO[PH](C)=O | 94.0 ± 0.8 | +38.1 ± 0.8 |